Addition, calculated (gas phase, electronic energies; relative to separate molecules; closed-shell steps only)

(barrier, reaction energy; kcal/mol)
C/C=C/CF.CBC>>CCC(CF)B(C)C  2.4 ± 0.6  -31.2 ± 0.6
C/C=C(/N)OP.C=C=C(N)NN>>C=C[C@@](N)(NN)[C@@H](C)C(=N)OP  17.1 ± 0.9  -44.2 ± 0.8
Br.C=C/C=C/CC(C)=O>>C/C=C/C(Br)CC(C)=O  29.0 ± 0.6  -19.6 ± 0.7
C=C/C=C/CCl.C=CO>>CC(/C=C/CCl)CC=O  29.7 ± 0.6  -28.7 ± 0.6
C/C=C/C(F)F.C=CO>>CCC(CC=O)C(F)F  31.4 ± 0.6  -32.6 ± 0.6
C=C(C)C(F)(F)F.O=CO>>CC(C)(OC=O)C(F)(F)F  36.8 ± 0.7  -15.2 ± 0.7
Br.C=C(C)COC>>COCC(C)CBr  37.4 ± 0.5  -20.7 ± 0.5
C=C/C=C/CF.CBC>>CB(C)C/C=C/CCF  45.2 ± 0.7  -31.4 ± 0.6
C1=CCC=C1.C=C(C)C=O>>CC(=C=O)CC1C=CCC1  45.2 ± 0.4  -13.9 ± 0.4
C/C=C/C(N)=O.CCO>>CCOC(C)CC(N)=O  49.7 ± 0.6  -17.6 ± 0.6
C=CC=C.[SiH4]>>C/C=C/C[SiH3]  52.0 ± 0.3  -29.8 ± 0.3
C#[N+][O-].C/C=C/SC>>[CH]N(O)C(C=C)SC  54.0 ± 0.6  13.8 ± 0.6
C/C=C/C#N.C=CC(=C)C>>C=C(C)CCN=C=C=CC  55.2 ± 0.7  23.2 ± 0.7
C=C/C=C\F.NN>>C=CC(CF)NN  61.5 ± 0.5  -17.5 ± 0.5
C/C=C/O.CP(C)C>>CCC(O)CP(C)C  89.1 ± 0.6  -21.5 ± 0.6